Computed reactions, easiest found (gas phase, no zero-point energy; reactants and products apart; closed-shell steps only; machine-learned potential)

Start: O=C(Cl)C(=O)C1=NC1
1. O=C(Cl)C1=NC1.[C-]#[O+]; energy change -3 ± 1 kcal/mol   activation energy 32 ± 1 kcal/mol
2. [C-]#[N+]CC(=O)C(=O)Cl; energy change -22 ± 1 kcal/mol   activation energy 34 ± 1 kcal/mol
3. N#CCC(=O)Cl.[C-]#[O+]; energy change -47 ± 1 kcal/mol   activation energy 43 ± 1 kcal/mol
4. O=C(Cl)/C(O)=C1C=N/1; energy change +6 ± 1 kcal/mol   activation energy 80 ± 1 kcal/mol
5. [CH]N=C=C(O)C(=O)Cl; energy change +25 ± 1 kcal/mol   activation energy 86 ± 1 kcal/mol
6. O=C=C=C/N=C(/O)Cl; energy change -10 ± 1 kcal/mol   activation energy 93 ± 1 kcal/mol

* * *

Start: CN=C=C(C(C)=O)C(=O)F
1. C/N=C1\OC(C)=C1C(=O)F; energy change +16 ± 1 kcal/mol   activation energy 19 ± 1 kcal/mol
2. C/C(O)=C(\C(=O)F)C1=NC1; energy change +14 ± 1 kcal/mol   activation energy 45 ± 1 kcal/mol
3. CC(=O)/C(C1=NC1)=C(/O)F; energy change +34 ± 1 kcal/mol   activation energy 54 ± 1 kcal/mol
4. C/N=C/C(C(=O)F)=C1\CO1; energy change +35 ± 1 kcal/mol   activation energy 69 ± 1 kcal/mol
5. C=C(O)C(=C=NC)C(=O)F; energy change +14 ± 1 kcal/mol   activation energy 70 ± 1 kcal/mol
6. CO/C(F)=C(\C#N)C(C)=O; energy change +10 ± 1 kcal/mol   activation energy 73 ± 1 kcal/mol
7. CC(=O)C(C(=O)F)C1=NC1; energy change +24 ± 1 kcal/mol   activation energy 90 ± 1 kcal/mol

* * *

Start: BrCCC1=NC1.N1O[C@@H]2S[C@H]12
1. BrCCC1=NS[C@@H]2NO[C@@H]2C1; energy change -63 ± 1 kcal/mol   activation energy 57 ± 2 kcal/mol

* * *

Start: COC(=C/NS)/N=C\N
1. CO/C(CNS)=N/C=N; energy change -1 ± 1 kcal/mol   activation energy 31 ± 1 kcal/mol
2. COC(/C=N/S)=N/CN; energy change +1 ± 1 kcal/mol   activation energy 41 ± 1 kcal/mol
3. CO.N=CN=C=CNS; energy change +42 ± 1 kcal/mol   activation energy 42 ± 1 kcal/mol
4. COC1=N[C@@H](N)[C@@H]1NS; energy change +8 ± 1 kcal/mol   activation energy 53 ± 1 kcal/mol
5. C=O.NCN=C=CNS; energy change +42 ± 1 kcal/mol   activation energy 72 ± 1 kcal/mol